[1,4] shift of a group, calculated reaction energy and barrier (electronic energies, gas phase; closed-shell steps only; from a machine-learned potential)

reaction energy, barrier in kcal/mol
[CH2+]/C=C\[C@@H]1C[C@H]1C → CC1CC=C[CH+]C1: -20.2 ± 0.3, 34.1 ± 0.3
CC=C=NCCl → [CH2-][N+]#CC(C)Cl: +19.0 ± 0.4, 45.2 ± 0.5
CSCOC1=C(Cl)CSC1=N → CSC/[NH+]=C1\SCC(Cl)=C1[O-]: -1.8 ± 0.8, 54.6 ± 2.1
C=CN(C)C1(S)CC1 → C[N+]1=C(S)CCC[CH-]1: +2.1 ± 0.6, 65.6 ± 0.6